Computed reactions and their energies (gas phase, electronic energies; products apart; machine-learned potential, ±0.4 kcal/mol)

CO[BH:1][C:2](=O)[F:3] → CO[BH:1][F:3].[O+]#[C-:2] (loss of carbon monoxide): broken B1-C2, C2-F3; formed B1-F3; reaction energy -30.8 kcal/mol

O=[C:2](BO[CH3:1])[F:3] → O=[C:2]1BO[CH2:1]1.[FH:3] (loss of hydrogen fluoride): broken C1-H4, C2-F3; formed C1-C2, F3-H4; reaction energy +33.1 kcal/mol

CO[BH:1][C:2](F)=[O:3] → CO[B:1]1[CH:2](F)[O:3]1 (rearrangement): broken B1-H4; formed B1-O3, C2-H4; reaction energy +5.1 kcal/mol